Lowest calculated barriers found (gas phase, no zero-point energy; reactants and products apart; closed-shell steps only; machine-learned potential, ±0.7 kcal/mol)

From O=C1C[C@@]2(O)C[C@@]12C=S

| product | reaction energy (kcal/mol) | barrier (kcal/mol) | kind |
|---|---|---|---|
| O=C1CC(=O)/C(=C/S)C1 | -37.5 | 2.5 |  |
| C=C(O)CC(=C=O)C=S | -12.0 | 5.9 |  |
| O=C1CC(O)=C/C1=C\S | -32.2 | 12.6 |  |
| O=C1CC(O)=C(C=S)C1 | -38.9 | 36.6 |  |


From C=C1CC(C)(C)C1(C)NC

| product | reaction energy (kcal/mol) | barrier (kcal/mol) | kind |
|---|---|---|---|
| C=N.CC1=C(C)C(C)(C)C1 | +15.1 | 56.5 |  |


From [C]1SCNCC2C=C12

| product | reaction energy (kcal/mol) | barrier (kcal/mol) | kind |
|---|---|---|---|
| C=NCC1CC1=C=S | -38.5 | 18.2 |  |
| C1=[C-][SH+]CN/C=C\C=1 | +4.3 | 28.8 |  |
| C=NC/C=C/C=C=S | -54.1 | 40.6 |  |
| C1#CSCN/C=C\C1 | -41.7 | 58.7 |  |


From C/C=C/SCS.CS/C(C)=N\O

| product | reaction energy (kcal/mol) | barrier (kcal/mol) | kind |
|---|---|---|---|
| CC[C@@H](SCS)[C@@](C)(N=O)SC | -4.5 | 39.7 | addition |
| CS[C@@](C)(N=O)[C@@H](C)CSCS | -6.1 | 40.1 | addition |
| C=C[C@@H](SCS)N(O)[C@H](C)SC | -2.2 | 43.4 | addition |
| CS/C(C)=N\OC(C)CSCS | -16.6 | 52.3 | addition |